Calculated reactions, lowest barriers found (electronic energies, gas phase; relative to separate molecules; closed-shell steps only)

# C/C=C/CBr.CCSC(O)S

| product | barrier (kcal/mol) | reaction energy (kcal/mol) |
|---|---|---|
| CCS[C@H](O)S[C@H](C)CCBr | 48 ± 1 | -23 ± 1 |
| CCS[C@H](O)S[C@H](CC)CBr | 49 ± 1 | -23 ± 1 |
| CCS[C@H](S)O[C@@H](C)CCBr | 50 ± 1 | -16 ± 1 |
| CCS[C@H](S)O[C@@H](CC)CBr | 50 ± 1 | -15 ± 1 |
| CCS[C@H](O)S[C@@H](CC)CBr | 51 ± 1 | -23 ± 1 |

* * *

# CC1(O)C=NC=C1N=O

| product | barrier (kcal/mol) | reaction energy (kcal/mol) |
|---|---|---|
| CC1=C(N=O)C=NC1O | 34 ± 1 | -5 ± 2 |
| CC1(N=O)C=NC=C1O | 44 ± 1 | +1 ± 1 |
| CC1=CN=CC1(O)N=O | 58 ± 1 | -1 ± 1 |
| C#[N+][CH-]/C(N=O)=C(/C)O | 59 ± 1 | +32 ± 1 |

* * *

# BN1C=CNC1=C

| product | barrier (kcal/mol) | reaction energy (kcal/mol) |
|---|---|---|
| Bn1ccnc1C | 56 ± 1 | -21 ± 1 |
| BN1C[C]NC1=C | 58 ± 1 | +30 ± 1 |
| B[N+]1=CC[N-]C1=C | 69 ± 2 | +47 ± 2 |
| BN1C=[C-][NH2+]C1=C | 87 ± 1 | +61 ± 1 |